Loss of hydrogen bromide, calculated barrier and reaction energy (electronic energies, gas phase; products apart; closed-shell steps only)

barrier, reaction energy in kcal/mol
CC=C=C(C)C(C)(F)Br>>Br.C=C(F)C(C)=C=CC  41.0 ± 0.6  +20.4 ± 0.7
CC(C)C#CC(P)(Br)Br>>Br.CC(C)=C=C=C(P)Br  44.0 ± 0.6  +16.7 ± 0.7
CCC(C)(Br)CC>>Br.C=C(CC)CC  45.2 ± 0.5  +23.4 ± 0.5
CO[C@H](C)[C@](C)(Br)CN>>Br.C=C(CN)C(C)OC  50.6 ± 0.6  +22.9 ± 0.7
CCCC(Br)CSC>>Br.CC/C=C/CSC  53.8 ± 0.6  +20.1 ± 0.6
CCC(C)(Br)[SiH2]O>>Br.CC/C(C)=[SiH]\O  66.1 ± 2.1  +45.2 ± 0.5